Computed activation energies (gas phase, no zero-point energy; closed-shell steps only; from a machine-learned potential)

NC(=C=C1CN1)SS

| product | barrier (eV) |
|---|---|
| NC(/C=C1\CN1)=S=S | 0.59 ± 0.02 |
| N=C(C#CCN)SS | 1.37 ± 0.03 |
| N=C(/C=C1\CN1)SS | 1.84 ± 0.02 |
| NC#CC1=NC1.SS | 1.96 ± 0.02 |
| CNC#CC(=N)SS | 2.01 ± 0.03 |
| N=C=C=C1CN1.SS | 2.29 ± 0.09 |
| N/C(SS)=C1\C2CN12 | 2.86 ± 0.02 |

C/C=C(/C)C(C)OC(C)=C=O

| product | barrier (eV) |
|---|---|
| C/C=C(/C)C(C)C(=O)C(C)=O | 1.30 ± 0.02 |

C=C(CC(C)(C)F)SC

| product | barrier (eV) |
|---|---|
| C=C(C)CC(=C)SC.F | 2.53 ± 0.03 |
| C=C(C)F.C=C(C)SC | 2.67 ± 0.03 |
| C=C(C=C(C)C)SC.F | 2.73 ± 0.03 |
| CC(C)(F)CC1(C)CS1 | 3.31 ± 0.09 |
| C#CCC(C)(C)F.CS | 3.54 ± 0.03 |
| C=C=CC(C)(C)F.CS | 3.66 ± 0.03 |
| CS[C@H]1CC[C@](C)(F)C1 | 4.57 ± 0.03 |

O/C(CCl)=C(\Cl)CS

| product | barrier (eV) |
|---|---|
| C=C(O)C1(Cl)CS1.Cl | 1.84 ± 0.02 |
| C=C(O)/C(Cl)=C/S.Cl | 2.16 ± 0.02 |
| C=C(O)C(Cl)(Cl)CS | 2.24 ± 0.09 |
| O[C@]1(CCl)SC[C@H]1Cl | 2.56 ± 0.09 |
| C=C(Cl)/C(O)=C\Cl.S | 2.58 ± 0.02 |
| C=C(Cl)C(=O)CCl.S | 2.64 ± 0.02 |
| O[C@H](CCl)[C@@]1(Cl)CS1 | 2.75 ± 0.09 |
| O=C(CCl)C(Cl)CS | 2.92 ± 0.02 |
| CCl.O=C=C(Cl)CS | 4.50 ± 0.02 |